Calculated reaction energies (electronic energies, gas phase; reactants and products apart)

N#C/C(C#[C:2]O[SiH3])=C/C#[CH:1] → N#CC1=C=[C:2](O[SiH3])[CH:1]=C=C1 (ring closure (ring of 6)): formed C1–C2; energy change 6 ± 2 kcal/mol

C/C(=C/[CH2:2][Br:3])[SH:1] → CC(C=[CH2:2])=[S:1].[BrH:3] (loss of hydrogen bromide): broken S1–H4, C2–Br3; formed Br3–H4; energy change 16 ± 1 kcal/mol

S/C(=C\[CH2:2][Br:3])[CH3:1] → SC(C=[CH2:2])=[CH2:1].[BrH:3] (loss of hydrogen bromide): broken C1–H4, C2–Br3; formed Br3–H4; energy change 21 ± 1 kcal/mol

C/C([SH:1])=[CH:2]/CBr → CC(=[S:1])[CH2:2]CBr (rearrangement): broken S1–H3; formed C2–H3; energy change -1 ± 1 kcal/mol

C/C(=C/[CH2:2]Br)[SH:1] → CC(/C=[CH:2]\Br)=[S:1].[H:3][H:4] (loss of hydrogen): broken S1–H3, C2–H4; formed H3–H4; energy change 36 ± 1 kcal/mol

CC/C([O:3][CH2:2][CH3:1])=[CH:4]\SC → CCC(=[O:3])[CH2:4]SC.[CH2:1]=[CH2:2] (loss of ethylene): broken C1–H5, C2–O3; formed C4–H5; energy change 8 ± 1 kcal/mol

CCC/C=C\[NH2:1].O=[C:2]1[SiH2:3]C[S:4]1 → CCC/C=C\[NH:1][SiH2:3]C[SH:4].[O+]#[C-:2] (exchange): broken N1–H5, C2–Si3, C2–S4; formed N1–Si3, H5–S4; energy change -23 ± 1 kcal/mol

CCC/C=C\[NH2:1].O=[C:2]1[SiH2]C[S:3]1 → CCC/C=C\[NH:1][C:2](=O)[SiH2]C[SH:3] (two become one): broken N1–H4, C2–S3; formed N1–C2, H4–S3; energy change -21 ± 1 kcal/mol

CCC/[CH:1]=[CH:2]\N.O=C1S[CH2:4][SiH2:3]1 → CCC[C@H:1]1[C@@H:2](N)[CH2:4]SC(=O)[SiH2:3]1 (two become one): broken Si3–C4; formed C1–Si3, C2–C4; energy change -25 ± 1 kcal/mol